Lowest calculated barriers found (gas phase, no zero-point energy; relative to separate molecules; closed-shell steps only; machine-learned potential)

From N=C1CCOS1.NC(N)F
→ N=C(CCO)SNC(N)F: energy change -51 ± 3 kJ/mol, barrier 207 ± 4 kJ/mol
→ N[C@H](F)N[C@@]1(N)CCOS1: energy change -40 ± 3 kJ/mol, barrier 225 ± 3 kJ/mol

From C/C=C1/CCCSB1C
→ C/C=C1/CCC=[S+][BH-]1C: energy change 169 ± 3 kJ/mol, barrier 236 ± 3 kJ/mol
→ CCC1=[B-](C)[S+]=CCC1: energy change 170 ± 9 kJ/mol, barrier 263 ± 3 kJ/mol
→ C=CC1CCCSB1C: energy change 15 ± 3 kJ/mol, barrier 294 ± 3 kJ/mol
→ CC[C@]12CC[C@H]1SB2C: energy change 87 ± 3 kJ/mol, barrier 429 ± 3 kJ/mol